[R]C#C with water (addition): calculated barriers against R (gas phase, no zero-point energy; relative to separate molecules; closed-shell steps only; lowest routes found; ±0.3 kcal/mol)

R = vinyl: C#CC=C.O → C=C/C=C/O

| R | barrier relative to R = H (kcal/mol) | reaction energy (kcal/mol) |
|---|---|---|
| 4-fluorophenyl | 1.4 | -27.1 |
| phenyl | 1.8 | -27.2 |
| vinyl | 1.3 | -29.7 |
| tert-butyl | 3.1 | -26.0 |
| methoxycarbonyl | -6.3 | -37.3 |
| H | 0.0 | -30.1 |
| ethyl | 4.0 | -26.1 |
(R = H: 53.5 kcal/mol)